Reactions found by calculation (electronic energies, gas phase; products apart; closed-shell steps only; ±0.4 kcal/mol)

reactant: CC[C@H]1[CH2:1][C@H:2](OC)[C@H:3]1C(O)=[O:4]
product: CCC(/[CH:1]=[CH:2]/OC)[CH:3]=C(O)[OH:4]
bonds: broken C1-H5, C2-C3; formed O4-H5
reaction energy: 22.8 kcal/mol
barrier: 63.9 kcal/mol

reactant: CC[C@H]1C[C@H](OC)[C@H:1]1[C:2](=O)[OH:3]
product: CC[C@H]1C[C@H](OC)[CH2:1]1.O=[C:2]=[O:3]
bonds: broken C1-C2, O3-H4; formed C1-H4
reaction energy: -2.2 kcal/mol
barrier: 80.2 kcal/mol